[1,4] hydrogen shift, calculated barrier and reaction energy (electronic energies, gas phase; closed-shell steps only; machine-learned potential)

barrier, reaction energy in kJ/mol
C=C1N=C=C(OC)C(=N)C1[SiH3] → COC1=C=[N+]=C(C)C([SiH2-])C1=N: 185 ± 9, 72 ± 9
C=NP(C)/C(S)=C/S → C=[NH+]P(C)/C([S-])=C/S: 56 ± 2, 55 ± 2
C/N=N/CC(C)(Br)C=N → C[N-]NCC(C)(Br)C#[NH+]: 267 ± 9, 243 ± 9
N=C=C1NCO1 → N=C[C-]1[NH+]=CO1: 231 ± 2, 16 ± 2
N#CCC1C=C([O-])OC1=O → [NH+]#CCc1cc([O-])oc1[O-]: 274 ± 9, 187 ± 9
S[C@@H]1CC=C=N[C@H]1Cl → [S-][C@@H]1CCC#[N+][C@H]1Cl: 110 ± 3, 69 ± 9
C=C1N=C=C(OC)C(=N)C1[SiH3] → C=C1N=C=C(OC)C(=[NH2+])C1[SiH2-]: 167 ± 9, 76 ± 9
CB(CCN)C(C)=O → C/[B-](=C\CN)C(C)=[OH+]: 170 ± 2, 96 ± 2
C=C(N)C(O)=S → CC(=[NH2+])C(=O)[S-]: 131 ± 2, 23 ± 2
CCB(S)CN=C(C)C → CCB([S-])C[NH+]=C(C)C: 40 ± 3, 28 ± 3
C=C(O)/C(S)=C(/C)CF → C=C([O-])C(=[SH+])C(C)CF: 196 ± 3, 140 ± 9
C=C1N=C(N=O)C2=CN12 → CC1=N/C(=N/[O-])C2=C=[N+]21: 278 ± 9, -30 ± 9